Lowest calculated barriers found (gas phase, electronic energies; reactants and products apart; closed-shell steps only)

**C=C(N)O/C(C)=C\CC**
→ C=C=N.CCCC(C)=O: Ea = 209 ± 3 kJ/mol, ΔE = 52 ± 3 kJ/mol

* * *

**CCN1CCN=CO1**
→ C=NC=O.C=NCC: Ea = 129 ± 2 kJ/mol, ΔE = -2 ± 2 kJ/mol  (retro-[4+2] cycloaddition)
→ C/C=N/CC/N=C\O: Ea = 224 ± 3 kJ/mol, ΔE = -125 ± 2 kJ/mol

* * *

**C/C=C(/N)P(C)C**
→ C.C=C/C(N)=P/C: Ea = 313 ± 2 kJ/mol, ΔE = 72 ± 2 kJ/mol  (loss of methane)

* * *

**O[C@@]1(Cl)S[C@@H](F)C[C@H]1S**
→ Cl.O=C1S[C@@H](F)C[C@H]1S: Ea = 113 ± 3 kJ/mol, ΔE = -1 ± 3 kJ/mol  (loss of hydrogen chloride)
→ Cl.OC1=C(S)CC(F)S1: Ea = 161 ± 3 kJ/mol, ΔE = 51 ± 3 kJ/mol  (loss of hydrogen chloride)
→ O=C(Cl)[C@H](S)C[C@H](F)S: Ea = 192 ± 3 kJ/mol, ΔE = 5 ± 3 kJ/mol
→ F.O[C@@]1(Cl)SC=C[C@H]1S: Ea = 252 ± 3 kJ/mol, ΔE = 55 ± 3 kJ/mol  (loss of hydrogen fluoride)
→ OC(=S)[C@H](S)C[C@H](F)Cl: Ea = 278 ± 3 kJ/mol, ΔE = 14 ± 3 kJ/mol
→ O[C@]1(Cl)C=C[C@H](F)S1.S: Ea = 325 ± 3 kJ/mol, ΔE = 97 ± 3 kJ/mol  (loss of hydrogen sulfide)
→ O[C@](S)(Cl)[C@H](S)/C=C/F: Ea = 329 ± 9 kJ/mol, ΔE = 88 ± 3 kJ/mol

* * *

**C=C(O)O/C(=C\N)CS**
→ CC(=O)O/C(=C\N)CS: Ea = 151 ± 3 kJ/mol, ΔE = -103 ± 3 kJ/mol
→ C=C=O.NCC(=O)CS: Ea = 168 ± 3 kJ/mol, ΔE = 20 ± 3 kJ/mol  (loss of ketene)
→ C[C@@]1(O)O[C@]1(C=N)CS: Ea = 196 ± 3 kJ/mol, ΔE = 0 ± 3 kJ/mol
→ CC(=O)O.NC=C=CS: Ea = 205 ± 3 kJ/mol, ΔE = 17 ± 3 kJ/mol  (loss of acetic acid)
→ C=C=O.N/C=C(\O)CS: Ea = 209 ± 3 kJ/mol, ΔE = 42 ± 3 kJ/mol  (loss of ketene)
→ C=CO.N=CC(=O)CS: Ea = 275 ± 9 kJ/mol, ΔE = 51 ± 3 kJ/mol

* * *

**CC#CC1CCCCC1**
→ C1=C(C2CCCCC2)C1: Ea = 361 ± 2 kJ/mol, ΔE = 93 ± 2 kJ/mol
→ C=CCCC(C)C#CC: Ea = 416 ± 9 kJ/mol, ΔE = 88 ± 2 kJ/mol

* * *

**CNC(N)=C=N.O=C1C(CCl)=NN1F**
→ C/N=C(/N)C(=N)C1(CCl)N=NC1=O.F: Ea = -17 ± 4 kJ/mol, ΔE = -327 ± 4 kJ/mol
→ CNC1(N)C(=N)C(=O)C(CCl)=NN1F: Ea = 9 ± 4 kJ/mol, ΔE = -264 ± 4 kJ/mol
→ CNC(=N)C(=N)[C@@]1(CCl)N=N[C@@]1(O)F: Ea = 27 ± 5 kJ/mol, ΔE = -372 ± 4 kJ/mol

* * *

**CC(=O)C(S)N(C)C**
→ CC(=O)C([S-])[NH+](C)C: Ea = 123 ± 2 kJ/mol, ΔE = 45 ± 2 kJ/mol  ([1,3] hydrogen shift)
→ CN(C)[C@@H]1S[C@]1(C)O: Ea = 147 ± 2 kJ/mol, ΔE = 21 ± 2 kJ/mol
→ C.C[N+](C)=CC(=O)[S-]: Ea = 295 ± 2 kJ/mol, ΔE = 69 ± 2 kJ/mol  (loss of methane)
→ C/C(O)=C(/S)N(C)C: Ea = 296 ± 2 kJ/mol, ΔE = 22 ± 2 kJ/mol  ([1,3] hydrogen shift)
→ C=C(O)C(S)N(C)C: Ea = 309 ± 2 kJ/mol, ΔE = 46 ± 2 kJ/mol  ([1,3] hydrogen shift)

* * *

**CC/C=C1\[C@@H](N)[C@@H]1OC**
→ CC/C=C(\C=N)COC: Ea = 223 ± 3 kJ/mol, ΔE = -111 ± 3 kJ/mol

* * *

**FCCC1=C=CCCC1**
→ C=C.C=CC#CCCF: Ea = 200 ± 3 kJ/mol, ΔE = 75 ± 3 kJ/mol  (retro-[4+2] cycloaddition)
→ C#CC(=C)CCF.C=C: Ea = 206 ± 3 kJ/mol, ΔE = 81 ± 3 kJ/mol  (retro-[4+2] cycloaddition)
→ C=CC1=C=CCCC1.F: Ea = 255 ± 3 kJ/mol, ΔE = 36 ± 3 kJ/mol  (loss of hydrogen fluoride)

* * *

**O=C=C(C=O)OC(C=S)NBr**
→ O=CC(=O)C(=O)S/C=C/NBr: Ea = 95 ± 3 kJ/mol, ΔE = -81 ± 3 kJ/mol  ([3,3] sigmatropic shift)
→ O=CC1=C(O)N(Br)C(C=S)O1: Ea = 170 ± 3 kJ/mol, ΔE = -60 ± 3 kJ/mol
→ O=C1/C(=C\O)OC(C=S)N1Br: Ea = 200 ± 3 kJ/mol, ΔE = -115 ± 3 kJ/mol

* * *

**CC(C)OC(N)N**
→ CC(C)O.N=CN: Ea = 188 ± 2 kJ/mol, ΔE = 32 ± 2 kJ/mol
→ CC(C)OC=N.N: Ea = 228 ± 2 kJ/mol, ΔE = 23 ± 2 kJ/mol  (loss of ammonia)
→ CC(C)N.NC=O: Ea = 318 ± 2 kJ/mol, ΔE = -16 ± 2 kJ/mol